Lowest calculated barriers found (gas phase, no zero-point energy; relative to separate molecules; closed-shell steps only)

reactant: C[C@H]1[C@@H](S)C=CC(=O)[C@@H]1C
product: C[C@H]1[C@H]2S[C@H]2CC(=O)[C@@H]1C
barrier: 2.33 ± 0.03 eV
reaction energy: -0.01 ± 0.03 eV

reactant: C[C@H]1[C@@H](S)C=CC(=O)[C@@H]1C
product: C[C@H]1[C@H]2S[C@H]2C=C(O)[C@@H]1C
barrier: 2.53 ± 0.03 eV
reaction energy: +0.35 ± 0.03 eV

reactant: C[C@H]1[C@@H](S)C=CC(=O)[C@@H]1C
product: C[C@H]1[C@@H](C=S)CC(=O)[C@@H]1C
barrier: 2.86 ± 0.09 eV
reaction energy: +0.23 ± 0.03 eV

reactant: C[C@H]1[C@@H](S)C=CC(=O)[C@@H]1C
product: C=CC(C)C(=O)C/C=C/S
barrier: 3.39 ± 0.03 eV
reaction energy: +1.13 ± 0.03 eV

reactant: C[C@H]1[C@@H](S)C=CC(=O)[C@@H]1C
product: C[C@H]1C(O)=CC=C(S)[C@@H]1C
barrier: 3.66 ± 0.09 eV
reaction energy: +0.30 ± 0.03 eV

---

reactant: CC(=C=C1CN1)CC=O
product: C=COC1(C#CC)CN1
barrier: 1.80 ± 0.03 eV
reaction energy: +0.22 ± 0.03 eV

reactant: CC(=C=C1CN1)CC=O
product: C/C(C#CCN)=C\C=O
barrier: 2.30 ± 0.03 eV
reaction energy: -1.09 ± 0.03 eV

reactant: CC(=C=C1CN1)CC=O
product: C=C(C#CCN)CC=O
barrier: 2.49 ± 0.03 eV
reaction energy: -0.91 ± 0.03 eV

reactant: CC(=C=C1CN1)CC=O
product: C=C1CC(O)/C1=C1/CN1
barrier: 2.53 ± 0.03 eV
reaction energy: +0.05 ± 0.03 eV

reactant: CC(=C=C1CN1)CC=O
product: CC(=C=C1CN1)/C=C/O
barrier: 2.84 ± 0.03 eV
reaction energy: +0.18 ± 0.03 eV

reactant: CC(=C=C1CN1)CC=O
product: CC1=CCO/C1=C1/CN1
barrier: 2.92 ± 0.03 eV
reaction energy: -0.79 ± 0.03 eV

---

reactant: FC(S)Br.S=C1NC1Br
product: F[C@H](Br)S[C@@]1(S)N[C@@H]1Br
barrier: 1.07 ± 0.03 eV
reaction energy: -0.98 ± 0.03 eV

reactant: FC(S)Br.S=C1NC1Br
product: FC(Br)SS[C]NCBr
barrier: 1.38 ± 0.03 eV
reaction energy: -1.05 ± 0.03 eV

---

reactant: C=C1N[SiH2]CC(C)=C1C
product: CC1=C(C)C(=N)C[SiH2]C1
barrier: 2.57 ± 0.03 eV
reaction energy: +0.44 ± 0.03 eV

reactant: C=C1N[SiH2]CC(C)=C1C
product: CC1=C(C)[C-](C)[NH+]=[SiH]C1
barrier: 2.83 ± 0.03 eV
reaction energy: +1.05 ± 0.03 eV

reactant: C=C1N[SiH2]CC(C)=C1C
product: C[C@H]1C[SiH2]N=C2C[C@@]21C
barrier: 3.27 ± 0.03 eV
reaction energy: +1.34 ± 0.03 eV

reactant: C=C1N[SiH2]CC(C)=C1C
product: C=C(C)C(C)C(=C)N=[SiH2]
barrier: 3.34 ± 0.03 eV
reaction energy: +2.08 ± 0.03 eV

reactant: C=C1N[SiH2]CC(C)=C1C
product: C=C1C[SiH2]NC(C)=C1C
barrier: 3.59 ± 0.03 eV
reaction energy: -0.04 ± 0.03 eV